Computed barriers and reaction energies (gas phase, no zero-point energy; reactants and products apart; closed-shell steps only)

CC/[C:1](C)=C/[NH:2][CH:3](C)[CH3:4]>>CC[CH:1](C)C=[NH:2].C[CH:3]=[CH2:4]
broken N2-C3, C4-H5; formed C1-H5
activation energy 244 ± 3 kJ/mol, energy change 83 ± 3 kJ/mol

F[C:1]#[CH:2].c1c[cH:4]o[cH:3]1>>F[C:1]1=[CH:2][C@H:3]2C=C[C@@H:4]1O2
formed C1-C4, C2-C3
activation energy 98 ± 2 kJ/mol, energy change -109 ± 2 kJ/mol

CO[C:3](C(=O)C[CH2:2]C(CF)=[O:1])=[O:4]>>CO[C:3]1([OH:4])C(=O)C[CH:2]=C(CF)[O:1]1
broken C2-H5; formed O1-C3, O4-H5
activation energy 180 ± 4 kJ/mol, energy change 43 ± 4 kJ/mol

COC(=O)[C:3](C[CH2:2]C(CF)=[O:1])=[O:4]>>COC(=O)[C:3]1([OH:4])C[CH:2]=C(CF)[O:1]1
broken C2-H5; formed O1-C3, O4-H5
activation energy 199 ± 4 kJ/mol, energy change 5 ± 4 kJ/mol

COC(=O)C(=O)CCC(=[O:1])[CH2:2]F>>COC(=O)C(=O)CC/C([OH:1])=[CH:2]\F
broken C2-H3; formed O1-H3
activation energy 296 ± 4 kJ/mol, energy change 48 ± 4 kJ/mol

COC(=O)C([CH2:1]CC(=O)CF)=[O:2]>>COC(=O)/C(=[CH:1]/CC(=O)CF)[OH:2]
broken C1-H3; formed O2-H3
activation energy 327 ± 4 kJ/mol, energy change 1 ± 4 kJ/mol

O=C(CF)CCC(=[O:1])[C:2](=O)[O:3][CH3:4]>>O=C(CF)CCC([OH:1])=[C:2]=O.[O:3]=[CH2:4]
broken C2-O3, C4-H5; formed O1-H5
activation energy 329 ± 4 kJ/mol, energy change 217 ± 4 kJ/mol

C#CC[C:1](C)=[O:2].C[BH:3]C>>C#CC[CH:1](C)[O:2][B:3](C)C
broken B3-H4; formed C1-H4, O2-B3
activation energy 12 ± 3 kJ/mol, energy change -223 ± 3 kJ/mol

CC(=O)C[C:1]#[CH:2].C[BH:3]C>>CC(=O)C[C:1](=[CH2:2])[B:3](C)C
broken B3-H4; formed C1-B3, C2-H4
activation energy 23 ± 3 kJ/mol, energy change -200 ± 3 kJ/mol

CC(=O)C[C:1]#[CH:2].C[BH:3]C>>CC(=O)C/[CH:1]=[CH:2]/[B:3](C)C
broken B3-H4; formed C1-H4, C2-B3
activation energy 24 ± 3 kJ/mol, energy change -208 ± 3 kJ/mol

CC(=O)C[C:1]#[CH:2].C[BH:3][CH3:4]>>CC(=O)C/[C:1](=[CH:2]/[CH3:4])[BH:3]C
broken B3-C4; formed C1-B3, C2-C4
activation energy 74 ± 3 kJ/mol, energy change -161 ± 3 kJ/mol

CC(C#[CH:1])=[CH2:2].[ClH:3]>>CC(=C=[CH2:1])[CH2:2][Cl:3]
broken Cl3-H4; formed C1-H4, C2-Cl3
activation energy 142 ± 2 kJ/mol, energy change -72 ± 2 kJ/mol

C#C[C:1](C)=[CH2:2].[ClH:3]>>C#C[C:1](C)([CH3:2])[Cl:3]
broken Cl3-H4; formed C1-Cl3, C2-H4
activation energy 153 ± 2 kJ/mol, energy change -66 ± 2 kJ/mol

CC(C#[CH:1])=[CH2:2].[ClH:3]>>CC(=C=[CH:1][Cl:3])[CH3:2]
broken Cl3-H4; formed C1-Cl3, C2-H4
activation energy 153 ± 2 kJ/mol, energy change -70 ± 2 kJ/mol

C=C(C)[C:1]#[CH:2].[ClH:3]>>C=C(C)[C:1](=[CH2:2])[Cl:3]
broken Cl3-H4; formed C1-Cl3, C2-H4
activation energy 154 ± 2 kJ/mol, energy change -132 ± 2 kJ/mol

C=C(C)[C:1]#[CH:2].[ClH:3]>>C=C(C)/[CH:1]=[CH:2]/[Cl:3]
broken Cl3-H4; formed C1-H4, C2-Cl3
activation energy 191 ± 2 kJ/mol, energy change -132 ± 2 kJ/mol

C#C[C:1](C)=[CH2:2].[ClH:3]>>C#C[CH:1](C)[CH2:2][Cl:3]
broken Cl3-H4; formed C1-H4, C2-Cl3
activation energy 193 ± 2 kJ/mol, energy change -64 ± 2 kJ/mol

CC[CH2:4][S:3][N:2](C)C=[CH2:1]>>C/[N:2]=C\[CH3:1].CC[CH:4]=[S:3]
broken N2-S3, C4-H5; formed C1-H5
activation energy 189 ± 2 kJ/mol, energy change 49 ± 2 kJ/mol

C=CN(C)[S:1][CH2:2][CH2:3]C>>C=CN(C)[SH:1].C[CH:3]=[CH2:2]
broken S1-C2, C3-H4; formed S1-H4
activation energy 334 ± 9 kJ/mol, energy change 104 ± 2 kJ/mol

CN(SC[CH2:3]C)[CH:2]=[CH2:1]>>CN1SC[C@H:3](C)[C@H:2]1[CH3:1]
broken C3-H4; formed C1-H4, C2-C3
activation energy 420 ± 2 kJ/mol, energy change -59 ± 2 kJ/mol

C[N:3]=[N+]=[N-:4].[CH:1]#[CH:2]>>C[n:3]1n[n:4][cH:2][cH:1]1
formed C1-N3, C2-N4
activation energy 79 ± 2 kJ/mol, energy change -295 ± 2 kJ/mol

C[C:1](C(=O)C[NH:3]N=[S:4])=[O:2]>>C[C:1]1([OH:2])C(=O)C[N:3]=N[S:4]1
broken N3-H5; formed C1-S4, O2-H5
activation energy 143 ± 3 kJ/mol, energy change -23 ± 3 kJ/mol

CC(=O)[C:1](C[NH:3]N=[S:4])=[O:2]>>CC(=O)[CH:1]1C[N:3]=N[S:4][O:2]1
broken N3-H5; formed C1-H5, O2-S4
activation energy 315 ± 3 kJ/mol, energy change 35 ± 3 kJ/mol

[CH:1]#[CH:2].[SH2:3]>>[CH2:1]=[CH:2][SH:3]
broken S3-H4; formed C1-H4, C2-S3
activation energy 223 ± 1 kJ/mol, energy change -147 ± 1 kJ/mol

C[CH:1]1/C(=C\O)C[S:2]1>>C/[CH:1]=C(\C=[OH+])C[S-:2]
broken C1-S2
activation energy 172 ± 9 kJ/mol, energy change 170 ± 9 kJ/mol

CC1SC/[C:1]1=C/[OH:2]>>C[C@@H]1SC[C@@H:1]1C=[O:2]
broken O2-H3; formed C1-H3
activation energy 266 ± 2 kJ/mol, energy change -33 ± 2 kJ/mol

C(=C1\CS[CH:2]1[CH3:1])/[OH:3]>>C(C1=[CH:2]SC1)=[O:3].[CH4:1]
broken C1-C2, O3-H4; formed C1-H4
activation energy 272 ± 2 kJ/mol, energy change 39 ± 2 kJ/mol

O/C=C1/C[S:3][CH:2]1[CH3:1]>>O/C=C1/C[S:3][CH2:1][CH2:2]1
broken C1-H4, C2-S3; formed C1-S3, C2-H4
activation energy 310 ± 2 kJ/mol, energy change -62 ± 2 kJ/mol

C=C(C1=[N:1][CH2:2]C=N1)C(C)Cl>>C=C(c1nc[cH:2][nH:1]1)C(C)Cl
broken C2-H3; formed N1-H3
activation energy 163 ± 3 kJ/mol, energy change -64 ± 3 kJ/mol

C=C(C1=N[CH2:1][CH:2]=N1)C(C)Cl>>C=C(/C(N=[CH2:1])=N/[CH:2])C(C)Cl
broken C1-C2
activation energy 262 ± 3 kJ/mol, energy change 243 ± 3 kJ/mol

CC[C:2](C[CH2:3]C(C)=[O:4])=[O:1]>>CC[C:2]1([OH:1])C[CH:3]=C(C)[O:4]1
broken C3-H5; formed O1-H5, C2-O4
activation energy 189 ± 2 kJ/mol, energy change 33 ± 2 kJ/mol

CCC(=O)CCC(=[O:1])[CH3:2]>>CCC(=O)CCC([OH:1])=[CH2:2]
broken C2-H3; formed O1-H3
activation energy 295 ± 2 kJ/mol, energy change 56 ± 2 kJ/mol

CCC(=[O:1])[CH2:2]CC(C)=O>>CC/C([OH:1])=[CH:2]/CC(C)=O
broken C2-H3; formed O1-H3
activation energy 309 ± 2 kJ/mol, energy change 56 ± 2 kJ/mol

CC(=O)CC[C:1](=O)[CH2:2][CH3:3]>>CC(=O)CC[CH:1]=O.[CH2:2]=[CH2:3]
broken C1-C2, C3-H4; formed C1-H4
activation energy 362 ± 2 kJ/mol, energy change 140 ± 2 kJ/mol

CC(=O)C[CH2:2][C:1](=O)[CH2:3]C>>CC(=O)C[CH:2]=[C:1]=O.C[CH3:3]
broken C1-C3, C2-H4; formed C3-H4
activation energy 381 ± 2 kJ/mol, energy change 130 ± 2 kJ/mol